Loss of acetone: 4 computed examples (gas phase, no zero-point energy; products apart, ions in contact; closed-shell steps only)

barrier, reaction energy in eV
- C#CC(C)(C)OC(C)=O → C#CC(C)=O.CC(C)=O: 3.17 ± 0.02, 0.92 ± 0.02
- COC(C)(C)OC#CS → CC(C)=O.CC(S)=C=O: 2.48 ± 0.03, -1.38 ± 0.03
- CC(C)(O)OC(O)O → CC(C)=O.OC(O)O: 1.96 ± 0.01, 0.40 ± 0.01
- CC(=[NH2+])OC(C)(C)C → CC(C)=O.CC(C)=[NH2+]: 3.26 ± 0.03, 0.07 ± 0.02